[R]CC(=O)Cl with hydrogen fluoride (addition): calculated barriers against R (gas phase, electronic energies; relative to separate molecules; lowest routes found)

R = fluoro: F.O=C(Cl)CF → OC(F)(Cl)CF

R,barrier / eV,reaction energy / eV
formyl,1.76 ± 0.02,-0.20 ± 0.02
oxiranyl,1.78 ± 0.02,-0.17 ± 0.02
4-(trifluoromethyl)phenyl,1.75 ± 0.05,-0.18 ± 0.05
H,1.77 ± 0.02,-0.15 ± 0.02
dimethylamino,1.83 ± 0.02,-0.17 ± 0.02
vinyl,1.77 ± 0.02,-0.14 ± 0.02
methyl,1.75 ± 0.02,-0.13 ± 0.02
fluoromethyl,1.80 ± 0.02,-0.14 ± 0.02
hydroxy,1.73 ± 0.02,-0.13 ± 0.02
cyano,1.81 ± 0.02,-0.21 ± 0.02
methylsulfonyl,1.62 ± 0.03,-0.28 ± 0.03
fluoro,1.80 ± 0.02,-0.16 ± 0.02
2-hydroxyethyl,1.78 ± 0.02,-0.11 ± 0.02
ethyl,1.76 ± 0.02,-0.13 ± 0.02
isopropyl,1.78 ± 0.02,-0.07 ± 0.02
carboxymethyl,1.78 ± 0.03,-0.07 ± 0.03
methoxymethyl,1.80 ± 0.02,-0.20 ± 0.02
4-cyanophenyl,1.72 ± 0.04,-0.19 ± 0.04
2-furyl,1.74 ± 0.03,-0.15 ± 0.03